Lowest calculated barriers found (gas phase, no zero-point energy; products in contact; closed-shell steps only; machine-learned potential, ±3 kJ/mol)

**C=CCC(C=[N+](C)C)CN**

| product | barrier (kJ/mol) | reaction energy (kJ/mol) | kind |
|---|---|---|---|
| C[C@@H]1C[C@@]1(C=[N+](C)C)CN | 266 | +12 |  |
| C.[CH2+]/C=C\C(/C=N\C)CN | 472 | +261 | loss of methane |